Calculated barriers (gas phase, no zero-point energy; closed-shell steps only; from a machine-learned potential)

**C=CC(S/C=C\C(C)C)C(=O)OC**

| product | barrier (kJ/mol) | kind |
|---|---|---|
| COC1OCC=C1S/C=C\C(C)C | 316 ± 4 |  |
| C.C=C/C=C\SC(C=C)C(=O)OC | 332 ± 9 | loss of methane |

* * *

**C=CSC(C=C)C(=O)OC**

| product | barrier (kJ/mol) | kind |
|---|---|---|
| COC(=O)/C=C/CCC=S | 113 ± 3 | [3,3] sigmatropic shift |
| C=C/C=C(/OC)OCC=S | 197 ± 3 | [3,3] sigmatropic shift |
| C=CSC(C=C)OC.[C-]#[O+] | 409 ± 9 | loss of carbon monoxide |

* * *

**C=C[C@@H](S/C=C/[C@H]1CO1)c1ccccc1**

| product | barrier (kJ/mol) | kind |
|---|---|---|
| C=C/C=C1\C=CC=C[C@@H]1[C@H](C=S)[C@H]1CO1 | 161 ± 5 | [3,3] sigmatropic shift |

* * *

**C=CC(C)S/C=C/C(C)=O**

| product | barrier (kJ/mol) | kind |
|---|---|---|
| C/C=C/CC(C=S)C(C)=O | 107 ± 3 | [3,3] sigmatropic shift |
| C/C=C\CC(C=S)C(C)=O | 132 ± 3 | [3,3] sigmatropic shift |
| C/C=C/C.CC(=O)C=C=S | 190 ± 3 |  |
| CC(=O)C1CC=C(C)SC1 | 248 ± 3 |  |
| CC1=C=CS[C@@H](C)[C@@H](C)O1 | 343 ± 3 |  |

* * *

**C=CSC(C=C)c1ccccc1**

| product | barrier (kJ/mol) | kind |
|---|---|---|
| S=CCC/C=C/c1ccccc1 | 114 ± 4 | [3,3] sigmatropic shift |
| S=CCC/C=C\c1ccccc1 | 128 ± 4 | [3,3] sigmatropic shift |
| C/C=C/c1ccccc1.C=C=S | 174 ± 4 |  |
| C=C=Cc1ccccc1.CC=S | 229 ± 4 |  |

* * *

**C=CC(Br)S/C=C/c1ccc(Cl)cc1**

| product | barrier (kJ/mol) | kind |
|---|---|---|
| S=CC(C/C=C/Br)c1ccc(Cl)cc1 | 112 ± 4 | [3,3] sigmatropic shift |

* * *

**C=CC(SC)S/C=C\C(F)(F)F**

| product | barrier (kJ/mol) | kind |
|---|---|---|
| CS/C=C/CC(C=S)C(F)(F)F | 107 ± 4 | [3,3] sigmatropic shift |
| C=C[C-](SC)/[S+]=C\CC(F)(F)F | 255 ± 9 | [1,4] hydrogen shift |

* * *

**C=CC(Br)S/C=C/c1cccs1**

| product | barrier (kJ/mol) | kind |
|---|---|---|
| S=CC(C/C=C\Br)c1cccs1 | 111 ± 4 | [3,3] sigmatropic shift |
| C/C=C\Br.S=C=Cc1cccs1 | 203 ± 4 |  |
| C=C=CBr.S=CCc1cccs1 | 268 ± 4 |  |
| C=C[C@@]1(Br)S[C@@H]1/C=C1\CC=CS1 | 306 ± 4 |  |
| C=CC(Br)SC=C=C1C=CCS1 | 450 ± 4 | [1,5] hydrogen shift |

* * *

**C=CCS/C=C/P(C)C**

| product | barrier (kJ/mol) | kind |
|---|---|---|
| C=CCC(C=S)P(C)C | 134 ± 3 | [3,3] sigmatropic shift |
| C=C=C.CP(C)CC=S | 259 ± 3 |  |
| CP(C)C1CC=CSC1 | 266 ± 3 |  |

* * *

**C=CC(CC#N)S/C=C/c1ccncc1**

| product | barrier (kJ/mol) | kind |
|---|---|---|
| N#CC/C=C/CC(C=S)c1ccncc1 | 106 ± 4 | [3,3] sigmatropic shift |
| N#CC/C=C\CC(C=S)c1ccncc1 | 132 ± 4 | [3,3] sigmatropic shift |
| C/C=C/CC#N.S=C=Cc1ccncc1 | 193 ± 4 |  |
| C1=NCC=C(S/C=C/c2ccncc2)C1 | 360 ± 9 |  |

* * *

**C=CC(COC)S/C=C/NC(C)=O**

| product | barrier (kJ/mol) | kind |
|---|---|---|
| COC/C=C/CC(C=S)NC(C)=O | 101 ± 4 | [3,3] sigmatropic shift |
| C=C[C@@H](COC)S[C@H](C=N)C(C)=O | 287 ± 4 | [1,3] shift of a group |

* * *

**C=CCS/C=C/S**

| product | barrier (kJ/mol) | kind |
|---|---|---|
| C=CCC(S)C=S | 104 ± 2 | [3,3] sigmatropic shift |
| C=CCSCC=S | 231 ± 2 | [1,3] hydrogen shift |
| C=C=C.S=CCS | 254 ± 2 |  |
| SC1CC=CSC1 | 255 ± 2 |  |